Easiest reactions found, calculated (electronic energies, gas phase; reactants and products apart; closed-shell steps only; machine-learned potential)

Start: COC=C=C(C)OC(C)C=O
→ C=C1O[C@H](C)[C@H](O)/C1=C/OC: barrier 34.8 ± 0.4 kcal/mol   energy change -24.2 ± 0.5 kcal/mol
→ C=CC=O.CO/C=C\C(C)=O: barrier 42.5 ± 0.5 kcal/mol   energy change -9.9 ± 0.4 kcal/mol
→ C#C[C@H](C)O[C@H](C)C=O.C=O: barrier 60.2 ± 0.4 kcal/mol   energy change 18.3 ± 0.4 kcal/mol  (loss of formaldehyde)
→ CC=C=O.CO/C=C\C(C)=O: barrier 65.5 ± 0.4 kcal/mol   energy change -9.3 ± 0.4 kcal/mol


Start: CC(N)C(=S)OC(=O)F
→ CC(NC(=O)F)C(O)=S: barrier 20.8 ± 0.6 kcal/mol   energy change -22.8 ± 0.6 kcal/mol
→ C[C@H]1N[C@](O)(F)OC1=S: barrier 29.7 ± 0.7 kcal/mol   energy change -10.3 ± 0.6 kcal/mol
→ CC(N)=C=S.O=C(O)F: barrier 45.0 ± 0.6 kcal/mol   energy change 17.9 ± 0.6 kcal/mol
→ C[C@H]1N[C@]1(S)OC(=O)F: barrier 48.0 ± 0.6 kcal/mol   energy change 11.6 ± 0.6 kcal/mol
→ C/C(N)=C(\S)OC(=O)F: barrier 58.1 ± 0.6 kcal/mol   energy change -4.6 ± 0.6 kcal/mol  ([1,3] hydrogen shift)


Start: NCCC1(Cl)CCO1
→ Cl.NC/C=C1/CCO1: barrier 33.8 ± 0.6 kcal/mol   energy change 19.9 ± 0.6 kcal/mol  (loss of hydrogen chloride)
→ Cl.NCCC1=CCO1: barrier 36.2 ± 0.6 kcal/mol   energy change 25.3 ± 0.6 kcal/mol  (loss of hydrogen chloride)
→ C=C.NCCC(=O)Cl: barrier 61.5 ± 0.6 kcal/mol   energy change -0.6 ± 0.6 kcal/mol  (retro-[2+2] cycloaddition)
→ C=CC1(Cl)CCO1.N: barrier 61.6 ± 0.6 kcal/mol   energy change 15.9 ± 0.6 kcal/mol  (loss of ammonia)
→ OC1(Cl)CCNCC1: barrier 62.3 ± 0.6 kcal/mol   energy change -24.1 ± 0.6 kcal/mol
→ C=C(Cl)CCN.C=O: barrier 63.3 ± 2.1 kcal/mol   energy change 15.9 ± 0.6 kcal/mol  (retro-[2+2] cycloaddition)
→ C=N.CC1(Cl)CCO1: barrier 104.0 ± 0.6 kcal/mol   energy change 20.9 ± 0.6 kcal/mol


Start: CC(CO)OS(C)(=O)=O
→ C/C=C\O.CS(=O)(=O)O: barrier 44.7 ± 0.6 kcal/mol   energy change 16.3 ± 0.6 kcal/mol
→ C=CCO.CS(=O)(=O)O: barrier 45.2 ± 0.6 kcal/mol   energy change 22.0 ± 0.6 kcal/mol
→ C=S(=O)(O)OC(C)CO: barrier 69.2 ± 0.7 kcal/mol   energy change 48.1 ± 0.6 kcal/mol  ([1,3] hydrogen shift)
→ C=C(C)OS(C)(=O)=O.O: barrier 77.3 ± 0.6 kcal/mol   energy change 14.6 ± 0.6 kcal/mol  (loss of water)
→ CS1(=O)(O)CC(CO)O1: barrier 82.5 ± 0.6 kcal/mol   energy change 50.8 ± 0.6 kcal/mol
→ CC(=O)CO.CS(=O)O: barrier 84.7 ± 0.7 kcal/mol   energy change 19.8 ± 0.6 kcal/mol
→ C=O.CCOS(C)(=O)=O: barrier 100.3 ± 0.6 kcal/mol   energy change 23.2 ± 0.6 kcal/mol  (loss of formaldehyde)


Start: C=C=C=C(Cl)C1NC=C1O
→ C=C=C=C(Cl)/C=C(\O)C=N: barrier 29.7 ± 0.7 kcal/mol   energy change -31.1 ± 0.7 kcal/mol  (ring opening)
→ C=C=C=C(Cl)[C@H]1N[C@@H]2O[C@@H]21: barrier 62.0 ± 0.7 kcal/mol   energy change 10.2 ± 0.7 kcal/mol


Start: C1=CCCC1.C=CC(F)NO
→ ON[C@H](F)CC[C@@H]1C=CCC1: barrier 34.7 ± 0.8 kcal/mol   energy change -26.4 ± 0.8 kcal/mol  (addition)
→ C=CC(F)NOC1CCCC1: barrier 47.2 ± 0.8 kcal/mol   energy change -17.9 ± 0.8 kcal/mol  (addition)
→ C=CC(F)N(O)C1CCCC1: barrier 59.6 ± 0.8 kcal/mol   energy change -19.7 ± 0.8 kcal/mol  (addition)
→ ON[C@H](F)CC[C@H]1C=CCC1: barrier 84.5 ± 0.8 kcal/mol   energy change -26.6 ± 0.8 kcal/mol  (addition)


Start: CN1CC(Cl)(Br)S1
→ CN1C[C-](Cl)[S+]1Br: barrier 31.9 ± 0.5 kcal/mol   energy change 19.8 ± 0.5 kcal/mol  ([1,2] shift of a group)
→ CN1S[C@H](Cl)[C@@H]1Br: barrier 63.6 ± 0.6 kcal/mol   energy change -5.2 ± 0.5 kcal/mol


Start: CPC(C)CCl.N#CC1C=C1S
→ C[C@H](CCl)P(C)/N=C/[C@H]1C=C1S: barrier 72.1 ± 0.8 kcal/mol   energy change -14.0 ± 0.8 kcal/mol  (addition)


Start: O=C1CC=CS1.O=CC=C1CC1
→ O=C1C[C@H]2OC=CC3(CC3)[C@H]2S1: barrier 24.0 ± 0.9 kcal/mol   energy change -39.1 ± 0.8 kcal/mol  ([4+2] cycloaddition)
→ O=C1CC(C2(/C=C/[O-])CC2)C=[S+]1: barrier 32.3 ± 2.2 kcal/mol   energy change 22.1 ± 2.2 kcal/mol  (addition)
→ O=C1C=CC(OCC=C2CC2)S1: barrier 47.4 ± 0.9 kcal/mol   energy change -4.2 ± 0.8 kcal/mol  (addition)
→ OC1(OC=C=C2CC2)CC=CS1: barrier 51.9 ± 0.9 kcal/mol   energy change 23.8 ± 0.8 kcal/mol  (addition)


Start: CC(C)OS(C)(=O)=O
→ C=CC.CS(=O)(=O)O: barrier 42.0 ± 0.6 kcal/mol   energy change 19.7 ± 0.6 kcal/mol  (loss of propene)
→ C=S(=O)(O)OC(C)C: barrier 68.0 ± 0.6 kcal/mol   energy change 48.4 ± 0.6 kcal/mol  ([1,3] hydrogen shift)
→ CC1(C)OS1(C)(=O)O: barrier 80.3 ± 0.6 kcal/mol   energy change 56.1 ± 0.6 kcal/mol


Start: C=C=C=C(CCC)CCCF
→ C=CC1=C(CCCF)CCC1: barrier 63.8 ± 2.1 kcal/mol   energy change -39.3 ± 0.8 kcal/mol
→ CC#C[C@]1(CCC)C[C@@H]1CF: barrier 75.6 ± 0.8 kcal/mol   energy change -4.0 ± 0.8 kcal/mol


Start: C[C@H]1C=N[C@@H](S)[C@@]1(C)F
→ C[C@H]1C=[NH+][C@@H]([S-])[C@@]1(C)F: barrier 36.7 ± 0.6 kcal/mol   energy change 25.6 ± 0.6 kcal/mol  ([1,3] hydrogen shift)
→ C=C1[C@@H](C)C=N[C@H]1S.F: barrier 60.4 ± 0.6 kcal/mol   energy change 16.8 ± 0.6 kcal/mol  (loss of hydrogen fluoride)
→ C[C@H]1[CH-][NH+]=C(S)[C@@]1(C)F: barrier 72.5 ± 0.6 kcal/mol   energy change 28.1 ± 0.6 kcal/mol  ([1,2] hydrogen shift)
→ [C-]#[N+][C@@H](S)[C@@](C)(F)CC: barrier 81.2 ± 0.6 kcal/mol   energy change 20.5 ± 0.7 kcal/mol
→ C[C@@H](/C=N\C=S)[C@H](C)F: barrier 81.6 ± 0.7 kcal/mol   energy change 14.9 ± 0.6 kcal/mol